Loss of acetic acid, calculated barrier (gas phase, electronic energies; closed-shell steps only)

barrier in kcal/mol
C=C(O)ON(C)CCC | C=NCCC.CC(=O)O | 27.8 ± 0.7
C=C(O)ON(C)CCC | CC(=O)O.CC/C=N/C | 24.6 ± 0.7
C=C(/N=C/Br)C(C)(O)O | CC#[N+][CH-]Br.CC(=O)O | 55.7 ± 0.6
C=C(O)OC(C)[SiH3] | CC(=O)O.CC=[SiH2] | 43.8 ± 0.5
C=C(O)OC(C)[SiH3] | C=C[SiH3].CC(=O)O | 32.9 ± 0.5
CC(=O)OC1C=C1 | C1=CC=1.CC(=O)O | 44.2 ± 0.3